Calculated reactions, lowest barriers found (electronic energies, gas phase; relative to separate molecules; ±2 kJ/mol)

Reactions of CNP(C)S.O=C1N=CC1O

| product | barrier (kJ/mol) | reaction energy (kJ/mol) | kind |
|---|---|---|---|
| CN(P(C)S)[C@@]1(O)N=C[C@@H]1O | 103 | -56 | addition |
| CNP(C)SC(=O)C(O)C=N | 189 | -158 |  |
| CN([C@@H]1N=C(O)[C@H]1O)P(C)S | 203 | -74 | addition |

Reactions of O=C1CN=CCN1

| product | barrier (kJ/mol) | reaction energy (kJ/mol) | kind |
|---|---|---|---|
| OC1=NCC=NC1 | 180 | 33 | [1,3] hydrogen shift |
| OC1=CN=CCN1 | 280 | 83 | [1,3] hydrogen shift |
| [O-]C1=CN=CC[NH2+]1 | 328 | 157 | hydrogen shift |
| O=C1CN[C]CN1 | 334 | 136 | [1,2] hydrogen shift |
| N=C/C=N\CC=O | 368 | 150 |  |
| OC1=[NH+][CH-]C=NC1 | 372 | 178 | [1,4] hydrogen shift |
| C=NCCN=C=O | 399 | 56 |  |
| C/N=C\CN=C=O | 434 | 71 |  |
| C=NCC(=O)N=C | 484 | 133 |  |